Calculated relative energies of isomers, kJ/mol (gas phase, no zero-point energy; best shapes found; machine-learned potential, ±2 kJ/mol)

| isomer | energy |
|---|---|
| Brc1ccco1 | 0 |
| O=CC=C=CBr | 115 |
| Br/C=C1/C=CO1 | 178 |

| isomer | energy |
|---|---|
| COC1=C=C(OC)OCCO1 | 0 |
| COC#CC(OC)OCC=O | 63 |
| COC#CC(OC)O/C=C/O | 109 |

| isomer | energy |
|---|---|
| CCNC(=N)C(=S)C(C)C | 0 |
| CC/N=C(/N)C(=S)C(C)C | 14 |
| CCNC(=N)[C@]1(S)C[C@@H]1C | 38 |

| isomer | energy |
|---|---|
| CC1=C(S)CC=N1 | 0 |
| C[C@@]12N=CC[C@@H]1S2 | 6 |
| CC1=NC(C)C1=S | 80 |
| C=C1C=NC1(C)S | 123 |
| CC1=N[C@H]2C[C@@]12S | 180 |

| isomer | energy |
|---|---|
| CC(C)C(C)C(N)=O | 0 |
| CC(C)C(C)OC=N | 94 |
| CC(C)C(C)(N)C=O | 94 |
| CC(C)C(C)(O)C=N | 100 |
| C=C(C(C)C)C(N)O | 122 |
| CC(C)[C@]1(C)O[C@H]1N | 146 |
| CC(C)C(C)(O)[C]N | 238 |

| isomer | energy |
|---|---|
| CCC1CSC(C)=C1F | 0 |
| CC/C(C)=C(\F)C(C)=S | 54 |
| C/C=C(C)/C(F)=C(/C)S | 64 |
| C=C(CC)[C@]1(F)S[C@H]1C | 66 |
| C=C(CC)/C(F)=C(/C)S | 74 |